Calculated reactions, lowest barriers found (gas phase, electronic energies; relative to separate molecules; products in contact; ±0.8 kcal/mol)

From C1=NSCS1.Cc1nnc[nH]1
1. C1=[NH+]SCS1.Cc1nnc[n-]1; barrier 28.1 kcal/mol, energy change 27.0 kcal/mol
2. C=C1NC=NN1C1NSCS1; barrier 42.8 kcal/mol, energy change 12.2 kcal/mol
3. CC1(C2=NSCS2)N=NCN1; barrier 55.6 kcal/mol, energy change 6.8 kcal/mol
4. C[C@@H]1N=N[C@@H](C2=NSCS2)N1; barrier 57.0 kcal/mol, energy change 7.4 kcal/mol